Ring closure (ring of 6), calculated reaction energy (gas phase, no zero-point energy; from a machine-learned potential)

reaction energy in kJ/mol
C=C(Cl)C(=N)CN=N>>[NH-]C1=C(Cl)C[NH+]=NC1  122 ± 9
FC#C/C=C1/CCOC1=S>>FC1=C=CC2=C(OCC2)S1  -21 ± 3
CC#C/N=C(O)\N=C/C>>CC1=C=NC(O)=NC1C  24 ± 3
C=C/C(N)=C(/C(C)=O)C(N)=O>>CC(=O)C1=C([O-])[NH2+]CC=C1N  76 ± 3